Calculated reactions, lowest barriers found (gas phase, electronic energies; products apart; from a machine-learned potential, ±0.6 kcal/mol)

reaction, barrier, reaction energy (kcal/mol)
BC(=C)C(C)N(C#C)CC>>[BH2-]=C1CC=C=[N+](CC)C1C  16.3  6.6
BC(=C)C(C)N(C#C)CC>>BC(=C)C(C)N=C=C.C=C  49.1  4.7
N#CC(=O)C(=S)C#CO>>N#CC(=O)C(S)=C=C=O  32.4  -19.3
N#CC(=O)C(=S)C#CO>>N#CC(=O)C(=S)C=C=O  61.1  -39.1
C[C@@]12O[C@@H](C1=O)P2O>>CC1=C(O)C(P=O)O1  11.5  5.0
C[C@@]12O[C@@H](C1=O)P2O>>C/C(OC=C=O)=P\O  29.9  7.9
C[C@@]12O[C@@H](C1=O)P2O>>CC1=[P+]([O-])C(C=O)O1  43.7  4.4